Calculated reaction energies (electronic energies, gas phase; products apart; closed-shell steps only; from a machine-learned potential)

F[C@@H:1]1C[C@H:2]1[PH2:3] → F[CH2:1]C[CH:2]=[PH:3] (rearrangement): broken C1–C2, P3–H4; formed C1–H4; energy change -8.5 ± 0.3 kcal/mol

P[C@H:4]1[C@H:2]([F:1])[CH2:3]1 → P[CH:4]([F:1])[CH:2]=[CH2:3] (rearrangement): broken F1–C2, C3–C4; formed F1–C4; energy change -5.6 ± 0.3 kcal/mol

F[C@@H]1[CH2:1][C@H:2]1[PH2:3] → FC1[CH2:1][PH:3][CH2:2]1 (rearrangement): broken C1–C2, P3–H4; formed C1–P3, C2–H4; energy change -18.3 ± 0.3 kcal/mol

F[C@@H:1]1[CH2:2][C@H:3]1P → F/[CH:1]=[CH:2]/[CH2:3]P (rearrangement): broken C1–C3, C2–H4; formed C3–H4; energy change -7.6 ± 0.3 kcal/mol

P[C@H]1[C@H:2]([F:1])[CH2:3]1 → PC1[CH:2]=[CH:3]1.[FH:1] (loss of hydrogen fluoride): broken F1–C2, C3–H4; formed F1–H4; energy change 38.3 ± 0.3 kcal/mol

F[C@@H]1[CH2:1][C@H:2]1[PH2:3] → FC1[CH:1]=[CH:2]1.[PH3:3] (fragmentation): broken C1–H4, C2–P3; formed P3–H4; energy change 43.5 ± 0.3 kcal/mol

C[C:1]#C[S:2][C:3](=O)C(Br)=[S:4] → C[C:1](=C=[S:2])[S:4]C(Br)=[C:3]=O ([3,3] sigmatropic shift): broken S2–C3; formed C1–S4; energy change -0.9 ± 0.6 kcal/mol

CC#[C:1][S:2]C(C(=S)Br)=[O:3] → CC#[C:1][O:3]C(C(=S)Br)=[S:2] ([1,3] shift of a group): broken C1–S2; formed C1–O3; energy change 25.7 ± 0.6 kcal/mol

O=C(S[C:2]#C[CH3:1])[C:3](Br)=[S:4] → O=C1S[C:2](=C=[CH2:1])[S:4][CH:3]1Br (rearrangement): broken C1–H5; formed C2–S4, C3–H5; energy change -17.8 ± 0.6 kcal/mol

C[C@H]1N2CCN=C2[C@@H:2]([OH:3])[NH:1]1 → CC(N1CCN=C1[CH:2]=[O:3])[NH2:1] (rearrangement): broken N1–C2, O3–H4; formed N1–H4; energy change 2.5 ± 0.7 kcal/mol

C[C@H]1N2CCN=C2[C@@H:2]([OH:3])[NH:1]1 → CC1N2CCN=C2[CH:2]=[N:1]1.[OH2:3] (loss of water): broken N1–H4, C2–O3; formed O3–H4; energy change 6.3 ± 0.7 kcal/mol

C[C:3](ON)([S:2]C=[CH2:1])[NH2:4] → C([CH3:1])=[S:2].C[C:3](ON)=[NH:4] (fragmentation): broken S2–C3, N4–H5; formed C1–H5; energy change 7.8 ± 0.6 kcal/mol

NO[C:3](N)([S:2]C=[CH2:1])[CH3:4] → C([CH3:1])=[S:2].NO[C:3](N)=[CH2:4] (fragmentation): broken S2–C3, C4–H5; formed C1–H5; energy change 21.5 ± 0.6 kcal/mol

C=CS[C:1](C)([NH2:2])[O:3]N → C=CS[C:1](C)=[NH:2].N[OH:3] (fragmentation): broken C1–O3, N2–H4; formed O3–H4; energy change 12.9 ± 0.6 kcal/mol

CC(N)(O[NH2:3])S[CH:2]=[CH2:1] → C[C@]1(N)O[NH:3][C@H:2]([CH3:1])S1 (rearrangement): broken N3–H4; formed C1–H4, C2–N3; energy change -20.0 ± 0.6 kcal/mol

[CH2+]/C=C(/CC(N)=[O:2])[CH3:1] → C=CC(CC(=[NH2+])[OH:2])=[CH2:1] ([1,5] hydrogen shift): broken C1–H3; formed O2–H3; energy change -14.3 ± 0.6 kcal/mol

[CH2+]/C=[C:1](\C)CC(=O)[NH2:2] → C=C[C:1]1(C)CC(=O)[NH2+:2]1 (ring closure (ring of 4)): formed C1–N2; energy change 0.6 ± 0.6 kcal/mol

CC(=N)C(=O)C1[S:1][C:2]1([NH2:3])[NH2:4] → CC(=N)C(=O)C([SH:1])[C:2]([NH2:3])=[NH:4] (rearrangement): broken S1–C2, N3–H5, N4–H6; formed S1–H5, N3–H6; energy change -8.5 ± 0.7 kcal/mol

C[C:1](=[NH:2])[C:3](=O)[CH:4]1SC1(N)N → C[C:1]#[N:2].NC1(N)S[CH2:4]1.[O+]#[C-:3] (fragmentation): broken C1–C3, N2–H5, C3–C4; formed C4–H5; energy change 12.2 ± 0.7 kcal/mol